Calculated relative energies of isomers, eV (gas phase, electronic energies; best shapes found; machine-learned potential)

isomer,energy
C=C/C(N)=N\SCCl,0.00
C=CC(=N)NSCCl,0.13 ± 0.02
N/C(=C/CCCl)N=S,0.65 ± 0.09
NC1=CCN1SCCl,0.98 ± 0.02